Computed reactions and their energies (gas phase, no zero-point energy; relative to separate molecules; ±0.7 kcal/mol)

product, reaction energy (kcal/mol)

C1=CC2(CO2)O1.POCCCS
CC1(OPOCCCS)C=CO1	-61.0

---

CC(BN)N=O.CN/C=N/N
CN[C@@H](N=N)ON[C@H](C)BN	-10.9
C/N=C\N(N)N(O)C(C)BN	2.2

---

C=NC(=O)Cl.CC(=S)NO
C/C(=N\O)SCNC(=O)Cl	-33.0
C/C(=N\O)SC/N=C(\O)Cl	-14.0
CC1(NO)OC(Cl)=NCS1	-8.0
CC(=S)NOC/N=C(\O)Cl	-7.3